Lowest calculated barriers found (electronic energies, gas phase; products apart; closed-shell steps only; ±0.6 kcal/mol)

product, reaction energy, barrier (kcal/mol)

Reactions of O=C1COCCN1CO
C=O.OC1=NCCOC1	31	30
C=O.O=C1COCCN1	21	61
C=NCCOCC(=O)O	16	68
OCN1CCOC=C1O	26	71
C=CN(CO)C(=O)CO	8	80
O=CCOC/C=N/CO	38	94

Reactions of CNC1CC=C(O)O1
C/[NH+]=C/C/C=C(\[O-])O	19	21
CN[C@H]1C[C@@H]1C(=O)O	-8	31
CNC/C=C\C(=O)O	-9	39
CNC1CCC(=O)O1	-25	53
CNC(O)CC=C=O	9	55
CC(CC=N)C(=O)O	-23	67

Reactions of NN1CC=CP(N)S1
Np1[cH-]ccn([NH3+])s1	40	54
N.NP1C=CC=NS1	-18	60
N=P/C=C\CN(N)S	38	67

Reactions of C[C@H]1NN[C@H]2C(=S)[C@@]12N
CC1NNC=C([S-])C1=[NH2+]	-26	6
C/C=N/NC1C(N)=C1S	15	35